Computed barriers and reaction energies (gas phase, no zero-point energy; products apart; ±3 kJ/mol)

CN[C@@H:1]([NH2:2])[C@H:3](C)C(C)=[S:4]>>C/C(=[CH:3]/C)[SH:4].CN[CH:1]=[NH:2]
broken C1-C3, N2-H5; formed S4-H5
activation energy 95 kJ/mol, energy change 42 kJ/mol

C[C@@H]([C@H](N)N[CH3:1])[C:2](C)=[S:3]>>C[C@H]1[C@H](N)N[CH2:1][C@@:2]1(C)[SH:3]
broken C1-H4; formed C1-C2, S3-H4
activation energy 231 kJ/mol, energy change -59 kJ/mol

CC(=S)[C@@H](C)[C@@H:2]([NH:1]C)[NH2:3]>>CC(=S)C(C)[CH:2]=[NH:3].C[NH2:1]
broken N1-C2, N3-H4; formed N1-H4
activation energy 236 kJ/mol, energy change 67 kJ/mol

CC(=S)[C@@H](C)[C@@H:2]([NH:1]C)[NH2:3]>>CC(=S)C(C)/[CH:2]=[N:1]/C.[NH3:3]
broken N1-H4, C2-N3; formed N3-H4
activation energy 248 kJ/mol, energy change 38 kJ/mol

CN[C@@H](N)[C@H:1](C)C(C)=[S:2]>>CNC(N)/[C:1](C)=C(\C)[SH:2]
broken C1-H3; formed S2-H3
activation energy 261 kJ/mol, energy change 19 kJ/mol